Calculated start, saddle point and product (gas phase, no zero-point energy; machine-learned potential, ±3 kJ/mol)

COC(=O)N(S)C(=O)O → COC1(O)SN1C(=O)O

Reactant (Å):
O -1.22 0.50 2.79
C -0.75 0.75 1.55
O -0.56 1.84 1.11
N -0.55 -0.47 0.89
S -1.15 -1.92 1.64
C 0.07 -0.60 -0.36
O 0.02 -1.63 -0.98
O 0.70 0.50 -0.74
C 1.31 0.39 -2.03
H -1.37 1.37 3.18
H -1.15 -2.57 0.47
H 0.56 0.19 -2.79
H 1.78 1.35 -2.20
H 2.05 -0.41 -2.03

Transition state (Å), 152 kJ/mol above it:
O -1.28 0.78 2.78
C -1.05 0.89 1.47
O -1.04 1.92 0.85
N -0.91 -0.36 0.88
S -0.37 -1.89 1.66
C -0.18 -0.52 -0.23
O -0.55 -1.35 -1.19
O 0.81 0.26 -0.49
C 1.58 0.00 -1.68
H -1.44 1.67 3.09
H -1.15 -1.99 -0.77
H 0.96 0.13 -2.56
H 2.37 0.75 -1.66
H 1.99 -1.00 -1.64

Product (Å), at 121 kJ/mol:
O -1.02 0.78 2.71
C -1.14 0.96 1.39
O -1.27 2.02 0.84
N -1.23 -0.27 0.72
S -0.18 -1.65 1.17
C -0.34 -0.56 -0.33
O -0.85 -1.10 -1.48
O 0.63 0.32 -0.58
C 1.73 -0.20 -1.32
H -1.06 1.66 3.11
H -1.54 -1.72 -1.23
H 1.41 -0.49 -2.32
H 2.46 0.59 -1.37
H 2.14 -1.06 -0.80

Changing bonds at start, saddle and product (Å; atoms numbered as listed): S5–H11 1.34, 2.56, 2.76; S5–C6 2.69, 2.35, 1.86; O7–H11 2.09, 0.97, 0.96